Calculated reaction path (gas phase, electronic energies; from a machine-learned potential, ±0.7 kcal/mol)

C/N=C1\NC(SS)=C=CO1 → C#CC(=N)SS.CN=C=O (retro-[4+2] cycloaddition)

Reactant (Å):
C 2.01 1.33 -0.27
N 1.66 0.51 0.87
C 0.50 0.03 0.91
N -0.51 0.26 -0.03
C -1.61 -0.54 -0.03
S -2.47 -0.94 -1.49
S -1.26 -0.29 -3.02
C -2.08 -1.08 1.14
C -1.18 -1.06 2.14
O 0.17 -0.80 1.94
H 3.05 1.62 -0.20
H 1.89 0.79 -1.22
H 1.40 2.24 -0.32
H -0.25 0.75 -0.87
H -0.48 -1.38 -3.12
H -1.35 -1.28 3.19

Transition state (Å), 20.7 kcal/mol above it:
C 1.86 1.52 -0.26
N 1.75 0.70 0.93
C 0.77 -0.10 1.08
N -0.26 -0.12 -0.09
C -1.47 -0.57 -0.07
S -2.48 -0.74 -1.49
S -1.28 -0.11 -3.03
C -2.10 -0.97 1.14
C -1.52 -1.22 2.21
O 0.50 -0.91 2.00
H 2.73 2.17 -0.15
H 2.02 0.94 -1.17
H 0.99 2.17 -0.41
H 0.09 0.19 -1.00
H -0.72 -1.30 -3.31
H -1.40 -1.51 3.23

Product (Å), at -19.7 kcal/mol:
C 2.17 1.55 0.77
N 2.31 0.15 1.13
C 1.68 -0.85 0.93
N -0.38 0.31 -1.04
C -1.43 -0.23 -0.58
S -2.67 -1.18 -1.45
S -2.01 -1.09 -3.37
C -1.76 -0.14 0.81
C -2.12 -0.10 1.97
O 1.18 -1.90 0.83
H 2.67 2.16 1.52
H 2.64 1.73 -0.20
H 1.12 1.82 0.71
H -0.31 0.14 -2.05
H -1.22 -2.18 -3.35
H -2.39 -0.05 2.99

Changing bonds at start, saddle and product (Å; atoms numbered as listed): C3–N4 1.40, 1.56, 3.08; C9–O10 1.39, 2.06, 3.93


CC(=O)OCC(F)C#N → C=C(F)C#N.CC(=O)O (loss of acetic acid)

Reactant (Å):
C 1.04 -0.43 -0.42
C 1.37 1.03 -0.15
C 2.80 1.16 0.16
N 3.93 1.21 0.41
O -0.34 -0.60 -0.69
C -1.14 -0.59 0.41
C -2.57 -0.80 0.03
O -0.72 -0.41 1.52
F 1.08 1.78 -1.26
H 1.56 -0.75 -1.33
H 1.35 -1.03 0.43
H 0.78 1.40 0.68
H -3.17 -0.87 0.92
H -2.91 0.04 -0.58
H -2.67 -1.70 -0.58

Transition state (Å), 52.0 kcal/mol above it:
C 1.28 -0.32 -0.92
C 1.54 0.89 -0.25
C 2.68 0.97 0.61
N 3.57 1.01 1.36
O -0.36 -0.90 -0.71
C -1.09 -0.40 0.18
C -2.52 -0.83 0.26
O -0.69 0.48 1.02
F 1.34 2.03 -1.01
H 1.18 -0.29 -2.00
H 1.76 -1.20 -0.53
H 0.31 0.76 0.68
H -2.81 -0.92 1.30
H -3.13 -0.06 -0.20
H -2.66 -1.77 -0.26

Product (Å), at 10.2 kcal/mol:
C 1.93 0.07 -0.93
C 2.44 1.22 -0.50
C 3.37 1.35 0.58
N 4.12 1.45 1.45
O -0.86 -1.34 -0.73
C -1.59 -0.80 0.07
C -3.03 -1.11 0.29
O -1.16 0.19 0.88
F 2.11 2.39 -1.06
H 1.23 0.04 -1.75
H 2.22 -0.85 -0.45
H -0.23 0.35 0.66
H -3.23 -1.23 1.36
H -3.63 -0.28 -0.06
H -3.29 -2.01 -0.25

Changing bonds at start, saddle and product (Å; atoms numbered as listed): C1–O5 1.42, 1.75, 3.14; C2–H12 1.09, 1.54, 3.04; O8–H12 2.50, 1.10, 0.97